Calculated relative energies of isomers, eV (gas phase, no zero-point energy; best shapes found)

| isomer | energy |
|---|---|
| C=C(CS)C(=N)N | 0.00 |
| CC1(C2NN2)CS1 | 1.73 ± 0.02 |
| C=C(CS)C1NN1 | 2.00 ± 0.02 |
| C=C([CH-][NH+]=N)CS | 2.03 ± 0.02 |
| C[C@]1(CS)[C@@H]2NN21 | 2.72 ± 0.02 |

| isomer | energy |
|---|---|
| CS(=O)C(O)CC(=O)CC1CCC1 | 0.00 |
| CS(=O)C(O)/C=C(\O)CC1CCC1 | 0.45 ± 0.04 |
| [CH2-][S+](O)C(O)CC(=O)CC1CCC1 | 1.24 ± 0.04 |

| isomer | energy |
|---|---|
| CC1(Br)COC(=C=O)/C1=N\S | 0.00 |
| C[C@](Br)(CO)[C@]12N=S1C2=C=O | 0.07 ± 0.09 |
| [O-]C#CC1=N[SH+]CC1(Br)CO | 1.04 ± 0.09 |
| CC(Br)(CO)C(=C=C=O)N=S | 1.39 ± 0.09 |

| isomer | energy |
|---|---|
| C=C1CC(CC(=O)CCC(C)=O)O1 | 0.00 |
| C#CCC(O)CC(=O)CCC(C)=O | 0.24 ± 0.02 |
| C#CC[C@H](O)C[C@]1(O)CC=C(C)O1 | 0.65 ± 0.02 |
| C#CC[C@H](O)/C=C1/CC[C@](C)(O)O1 | 0.71 ± 0.02 |